C#COC(F)(F)F with 6 partners: lowest computed barriers found (gas phase, electronic energies; reactants and products apart; closed-shell steps only; ±0.8 kcal/mol)

| partner | products | barrier (kcal/mol) | reaction energy (kcal/mol) |
|---|---|---|---|
| vinyl alcohol | C=C(CC=O)OC(F)(F)F | 22.4 | -59.7 |
| 2-methoxybutadiene | COC1=CCC(OC(F)(F)F)=CC1 | 25.1 | -74.9 |
| hydroxylamine | NO/C=C/OC(F)(F)F | 38.0 | -41.1 |
| hydrogen sulfide | FC(F)(F)O[C]CS | 38.3 | 1.8 |
| pyrrole | [CH-]=C(OC(F)(F)F)[NH+]1C=CC=C1 | 41.4 | 39.7 |
| N,N-dimethylvinylamine | C#COC(F)(F)/C=C/N(C)C.F | 74.5 | -8.1 |